Lowest calculated barriers found (gas phase, electronic energies; products apart; ±0.5 kcal/mol)

C=NOC#COC

| product | reaction energy (kcal/mol) | barrier (kcal/mol) |
|---|---|---|
| C#N.COC=C=O | -58.3 | 7.4 |